Calculated reactions, lowest barriers found (electronic energies, gas phase; reactants and products apart; closed-shell steps only; from a machine-learned potential)

reactant: C/C(=C/S)CCl.CC1C(O)=C1S
product: C[C@H]1[C@H](O)[C@@]1(S)[C@@](C)(C=S)CCl
barrier: 18.9 ± 0.8 kcal/mol
reaction energy: -39.0 ± 0.8 kcal/mol

reactant: C/C(=C/S)CCl.CC1C(O)=C1S
product: C[C@H]1C(=S)[C@]1(O)[C@](C)(CS)CCl
barrier: 22.6 ± 0.9 kcal/mol
reaction energy: -38.6 ± 0.8 kcal/mol

* * *

reactant: C=CC(S)CN=N
product: C=CC([S-])C[NH+]=N
barrier: 31.7 ± 0.5 kcal/mol
reaction energy: 30.1 ± 0.5 kcal/mol

reactant: C=CC(S)CN=N
product: C=CC([S-])CN=[NH2+]
barrier: 35.2 ± 0.5 kcal/mol
reaction energy: 21.4 ± 0.5 kcal/mol

reactant: C=CC(S)CN=N
product: C=NNC/C=C/S
barrier: 35.6 ± 0.5 kcal/mol
reaction energy: 0.7 ± 0.5 kcal/mol

reactant: C=CC(S)CN=N
product: C[C@H]1S[C@@H]1CN=N
barrier: 58.2 ± 0.5 kcal/mol
reaction energy: -6.7 ± 0.5 kcal/mol

* * *

reactant: ClC1=CCN1.N=C1CCC1=N
product: N=C1CC[C@]1(N)[C@H]1CN=C1Cl
barrier: 19.9 ± 0.8 kcal/mol
reaction energy: -33.6 ± 0.8 kcal/mol

reactant: ClC1=CCN1.N=C1CCC1=N
product: CCC(=N)C#N.ClC1=CCN1
barrier: 53.3 ± 0.8 kcal/mol
reaction energy: -19.6 ± 0.8 kcal/mol

* * *

reactant: C=C[C@H](N)[C@@](C)(CO)C(=O)Cl
product: C/C(CO)=C(/O)Cl.C=CC=N
barrier: 44.0 ± 0.8 kcal/mol
reaction energy: 35.8 ± 0.8 kcal/mol

reactant: C=C[C@H](N)[C@@](C)(CO)C(=O)Cl
product: C/C=C\N.C=C(CO)C(=O)Cl
barrier: 51.7 ± 0.8 kcal/mol
reaction energy: 21.3 ± 0.8 kcal/mol

reactant: C=C[C@H](N)[C@@](C)(CO)C(=O)Cl
product: C[C@H]1OC[C@@](C)(C(=O)Cl)[C@H]1N
barrier: 57.8 ± 0.8 kcal/mol
reaction energy: -10.2 ± 0.8 kcal/mol

reactant: C=C[C@H](N)[C@@](C)(CO)C(=O)Cl
product: C=C[C@H](N)[C@H](C)C(=O)Cl.C=O
barrier: 95.5 ± 0.8 kcal/mol
reaction energy: 21.3 ± 0.8 kcal/mol

* * *

reactant: Cc1c(N)ooc1=O.O=C1CCN1O
product: CC1=C(N)OOC1(O)ON1CCC1=O
barrier: 29.6 ± 1.0 kcal/mol
reaction energy: 4.4 ± 1.0 kcal/mol

reactant: Cc1c(N)ooc1=O.O=C1CCN1O
product: Cc1c(NC2(O)CCN2O)ooc1=O
barrier: 36.3 ± 1.0 kcal/mol
reaction energy: -2.4 ± 1.0 kcal/mol

reactant: Cc1c(N)ooc1=O.O=C1CCN1O
product: C=C1C(=O)OO[C@]1(N)[C@]1(O)CCN1O
barrier: 54.7 ± 1.0 kcal/mol
reaction energy: 8.9 ± 1.0 kcal/mol

* * *

reactant: CCC1=C(O)C(=O)CC(C)C1
product: C.C=C1CC(C)CC(=O)C1=O
barrier: 78.1 ± 0.5 kcal/mol
reaction energy: 27.6 ± 0.4 kcal/mol

reactant: CCC1=C(O)C(=O)CC(C)C1
product: CC[C@H]1C[C@H](C)CC(=O)C1=O
barrier: 82.5 ± 0.5 kcal/mol
reaction energy: 8.5 ± 0.5 kcal/mol

reactant: CCC1=C(O)C(=O)CC(C)C1
product: CC[C@H]1C[C@H](C)C=C(O)C1=O
barrier: 86.6 ± 0.5 kcal/mol
reaction energy: 4.2 ± 0.4 kcal/mol

reactant: CCC1=C(O)C(=O)CC(C)C1
product: CC1CC(O)=C(O)C2(CC2)C1
barrier: 100.8 ± 0.6 kcal/mol
reaction energy: 25.6 ± 0.4 kcal/mol

reactant: CCC1=C(O)C(=O)CC(C)C1
product: CCC(=C=O)CC(C)CC=O
barrier: 118.8 ± 0.4 kcal/mol
reaction energy: 30.9 ± 0.4 kcal/mol

* * *

reactant: CC(N)(CCl)CSCF
product: CC1(CCl)CSCN1.F
barrier: 62.5 ± 0.7 kcal/mol
reaction energy: -1.6 ± 0.6 kcal/mol

reactant: CC(N)(CCl)CSCF
product: C/C(=C\SCF)CCl.N
barrier: 66.6 ± 0.6 kcal/mol
reaction energy: 16.2 ± 0.6 kcal/mol

reactant: CC(N)(CCl)CSCF
product: CC([NH3+])([CH-]Cl)CSCF
barrier: 66.9 ± 0.6 kcal/mol
reaction energy: 60.1 ± 0.6 kcal/mol

reactant: CC(N)(CCl)CSCF
product: C=C(CCl)CSCF.N
barrier: 75.1 ± 0.6 kcal/mol
reaction energy: 19.4 ± 0.6 kcal/mol

reactant: CC(N)(CCl)CSCF
product: C=S.CC(N)(CF)CCl
barrier: 82.8 ± 0.7 kcal/mol
reaction energy: 25.3 ± 0.6 kcal/mol

reactant: CC(N)(CCl)CSCF
product: C=C(N)CCl.CSCF
barrier: 95.8 ± 0.6 kcal/mol
reaction energy: 21.6 ± 0.6 kcal/mol

reactant: CC(N)(CCl)CSCF
product: CC(=N)CCl.CSCF
barrier: 99.5 ± 0.6 kcal/mol
reaction energy: 18.8 ± 0.6 kcal/mol

reactant: CC(N)(CCl)CSCF
product: CC(=N)CSCF.CCl
barrier: 102.5 ± 0.7 kcal/mol
reaction energy: 18.0 ± 0.6 kcal/mol

* * *

reactant: CNC(=O)C1CCC1(C)C
product: C=C(C)C.C=CC(=O)NC
barrier: 61.4 ± 2.1 kcal/mol
reaction energy: 21.5 ± 0.7 kcal/mol

reactant: CNC(=O)C1CCC1(C)C
product: CC1(C)CCC1.CN=C=O
barrier: 85.9 ± 0.7 kcal/mol
reaction energy: 20.9 ± 0.7 kcal/mol

reactant: CNC(=O)C1CCC1(C)C
product: C=N.CC1(C)CCC1[C]O
barrier: 106.5 ± 0.7 kcal/mol
reaction energy: 93.0 ± 0.7 kcal/mol